Computed barriers and reaction energies (gas phase, electronic energies; products apart; closed-shell steps only)

reactant: CS[C@H]1C(=O)N[C@H]1[C@@H:1]1[CH2:2][O:3]1
product: CS[C@H]1C(=O)N[C@H]1[C:1]([CH3:2])=[O:3]
bonds: broken C1-H4, C2-O3; formed C2-H4
reaction energy: -27.0 ± 0.7 kcal/mol
barrier: 60.9 ± 2.1 kcal/mol

reactant: CS[C@@H:3]1[C@H]([C@@H]2CO2)[NH:2][C:1]1=O
product: CS[C@@H:3]1[C@H]([C@@H]2CO2)[N:2]1[CH:1]=O
bonds: broken C1-C3, N2-H4; formed C1-H4, N2-C3
reaction energy: 22.1 ± 0.7 kcal/mol
barrier: 95.9 ± 0.8 kcal/mol

---

reactant: CO[C:1](CCl)([CH3:2])[Br:3]
product: CO[C:1](CCl)=[CH2:2].[BrH:3]
bonds: broken C1-Br3, C2-H4; formed Br3-H4
reaction energy: 21.4 ± 0.5 kcal/mol
barrier: 33.8 ± 0.5 kcal/mol

reactant: CO[C:1](C)([Br:2])[CH2:3]Cl
product: CO/[C:1](C)=[CH:3]/Cl.[BrH:2]
bonds: broken C1-Br2, C3-H4; formed Br2-H4
reaction energy: 21.3 ± 0.6 kcal/mol
barrier: 36.2 ± 0.5 kcal/mol

reactant: CO[C:1](C)([Br:2])[CH2:3]Cl
product: CO/[C:1](C)=[CH:3]\Cl.[BrH:2]
bonds: broken C1-Br2, C3-H4; formed Br2-H4
reaction energy: 24.4 ± 0.6 kcal/mol
barrier: 37.4 ± 0.6 kcal/mol

reactant: C[C:3](CCl)([O:2][CH3:1])[Br:4]
product: C[C:3](CCl)=[O:2].[CH3:1][Br:4]
bonds: broken C1-O2, C3-Br4; formed C1-Br4
reaction energy: 5.1 ± 0.5 kcal/mol
barrier: 67.7 ± 0.6 kcal/mol

reactant: CO[C:1](CCl)([CH3:2])[Br:3]
product: CO[CH:1](CCl)[CH2:2][Br:3]
bonds: broken C1-Br3, C2-H4; formed C1-H4, C2-Br3
reaction energy: 5.9 ± 0.5 kcal/mol
barrier: 71.0 ± 0.5 kcal/mol

reactant: CO[C:1](Br)([CH3:2])[CH2:3][Cl:4]
product: CO[C:1](Br)([CH2:3][CH3:2])[Cl:4]
bonds: broken C1-C2, C3-Cl4; formed C1-Cl4, C2-C3
reaction energy: 1.1 ± 0.5 kcal/mol
barrier: 78.5 ± 0.5 kcal/mol